[1,3] hydrogen shift, calculated (gas phase, electronic energies; closed-shell steps only; from a machine-learned potential, ±2 kJ/mol)

reaction energy, barrier in kJ/mol
C/C=C(\C)N(CC)N1CC1 → C/C=C(\C)[NH+](CC)N1[CH-]C1: +261, 266
CN1CC(=O)C2=C1SCO2 → Cn1cc(O)c2c1SCO2: +27, 287
C=CC(=O)COBC → C=C=C(O)COBC: +105, 306
NC1=CCOC1 → N=C1CCOC1: -11, 307
C/C=C(\C)CF → CC/C(C)=C/F: -2, 314
B/C(=C\OC)C(=N)CN → BC(=C\OC)/C(N)=C\N: +15, 343